Easiest reactions found, calculated (electronic energies, gas phase; relative to separate molecules; products apart, ions in contact; closed-shell steps only)

Reactions of C[C@]1(Cl)[C@H]2C[C@H]21.N/C=C\C=C\O

| product | reaction energy (kcal/mol) | barrier (kcal/mol) | kind |
|---|---|---|---|
| C[C@]1(Cl)[C@H]2C[C@]21[C@@H](N)/C=C\CO | -13.2 ± 0.8 | 57.2 ± 0.9 | addition |

Reactions of CO[C@H]1C[C@@H](N)SC[C@H]1C

| product | reaction energy (kcal/mol) | barrier (kcal/mol) | kind |
|---|---|---|---|
| CO[C@@H](CC=N)[C@H](C)CS | 20.6 ± 0.7 | 54.4 ± 0.7 |  |
| CO[C@H]1C=CSC[C@H]1C.N | 16.4 ± 0.7 | 78.4 ± 0.7 | loss of ammonia |
| C=C(C)[C@H](C[C@@H](N)S)OC | 20.7 ± 0.7 | 84.6 ± 0.7 |  |
| C=CC(CC(N)[SH+][CH2-])OC | 79.3 ± 0.7 | 101.0 ± 0.7 |  |
| CO[C@@H](C)[C@H](C)CSC=N | 13.9 ± 0.7 | 108.2 ± 0.7 |  |
| CCCSC(N)/C=C/OC | 22.7 ± 0.7 | 121.5 ± 0.7 |  |

Reactions of C/C(Br)=C/O.C=C=NCC

| product | reaction energy (kcal/mol) | barrier (kcal/mol) | kind |
|---|---|---|---|
| C#CN(CC)C(C)(Br)CO | -4.0 ± 0.7 | 55.0 ± 0.7 | addition |

Reactions of CCC(NC)OC(C)=O

| product | reaction energy (kcal/mol) | barrier (kcal/mol) | kind |
|---|---|---|---|
| CC(=O)O.CC/C=N\C | 17.5 ± 0.6 | 19.5 ± 0.6 | loss of acetic acid |
| C/C=C/NC.CC(=O)O | 18.6 ± 0.6 | 32.6 ± 0.6 | loss of acetic acid |
| CC[C@H]1O[C@](C)(O)N1C | 23.9 ± 0.6 | 60.2 ± 0.7 |  |
| C=C=O.CCC(O)NC | 40.9 ± 0.6 | 77.2 ± 0.6 | loss of ketene |
| CCC(C)=O.CNC=O | 10.6 ± 0.6 | 82.2 ± 0.6 |  |

Reactions of C=C1NCN1C.CCC(O)(O)P

| product | reaction energy (kcal/mol) | barrier (kcal/mol) | kind |
|---|---|---|---|
| CC1=[N+](C)CN1.CCC([O-])(O)P | 7.5 ± 0.8 | 13.7 ± 0.8 | hydrogen transfer between molecules |

Reactions of COC(=O)COCCCl

| product | reaction energy (kcal/mol) | barrier (kcal/mol) | kind |
|---|---|---|---|
| C=COCC(=O)OC.Cl | 15.0 ± 0.6 | 66.3 ± 0.6 | loss of hydrogen chloride |
| C=CCl.COC(=O)CO | 13.9 ± 0.6 | 74.5 ± 0.6 |  |
| CO.O=C=COCCCl | 51.7 ± 0.6 | 78.6 ± 0.6 | loss of methanol |
| CCCl.COC(=O)C=O | 8.0 ± 0.6 | 90.1 ± 2.1 |  |

Reactions of CC[C@](C)(N)[C@H](O)C=S

| product | reaction energy (kcal/mol) | barrier (kcal/mol) | kind |
|---|---|---|---|
| CCC(C)=N.O/C=C/S | 18.1 ± 0.6 | 31.1 ± 0.6 |  |
| CCC(C)([NH3+])/C(O)=C\[S-] | 34.9 ± 0.6 | 57.9 ± 0.6 | [1,3] hydrogen shift |
| CCC(C)(N)/C(O)=C\S | -2.0 ± 0.6 | 61.3 ± 0.6 | [1,3] hydrogen shift |
| C=C(CC)C(O)C=S.N | 18.2 ± 0.6 | 70.0 ± 0.6 | loss of ammonia |

Reactions of O[C@H]1OC=C[C@@]12CCCC=N2

| product | reaction energy (kcal/mol) | barrier (kcal/mol) | kind |
|---|---|---|---|
| O=CC1(/C=C\O)CCCC=N1 | 1.1 ± 0.8 | 44.6 ± 0.8 |  |
| O=CO/C=C\C1CCCC=N1 | -0.8 ± 0.8 | 84.0 ± 0.8 |  |